Computed reactions and their energies (gas phase, electronic energies; reactants and products apart; ±0.02 eV)

product, reaction energy (eV)

Reactions of C=C[SiH](P)/C(C)=N/C
C=C/[Si](P)=C(\C)NC	+0.75  ([1,3] hydrogen shift)
C=N[C@]1(C)[C@H](C)[Si@H]1P	+0.60
C/N=C(\C)[SiH]=P.C=C	+1.34  (loss of ethylene)
C/N=C(\C)[Si@H]1P[C@@H]1C	+0.06
C/N=C(\C)[SiH]1CCP1	-0.26
C=N[C@]1(C)[C@@H](C)[Si@@H]1P	+0.61
C=C/[SiH]=C(/C)N=C.P	+2.21
Reactions of C=CO.NC(=O)CBr
NC(O)(CBr)CC=O	-0.35  (addition)
CC(O)OC(=N)CBr	-0.54  (addition)
CC(O)NC(=O)CBr	-1.09  (addition)
N=C(CBr)OCCO	+0.02  (addition)
NC(CBr)OCC=O	+0.27  (addition)
Reactions of C#N.CC(=O)CCBr
C/C(=C/CBr)OC=N	+0.09  (addition)
C=C(CCBr)OC=N	+0.20  (addition)
CC(=O)CC/N=C\Br	-0.27
C=NO/C(C)=C\CBr	+1.64  (addition)
C=NOC(=C)CCBr	+1.71  (addition)